Calculated reactions (gas phase, no zero-point energy; relative to the pair in contact; products in contact; ±0.8 kcal/mol)

reactant: C=[N+]([O-])[O-:2].N#C[CH2:1]S(=O)(=O)Cl
product: C=[N+]([O-])[OH:2].N#C[CH:1]=S(=O)([O-])Cl
bonds: broken C1–H3; formed H3–O2
reaction energy: -4 kcal/mol
barrier: 1 kcal/mol

reactant: C=[N+]([O-])[O-:3].N#CC[S:1](=O)(=O)[Cl:2]
product: C=[N+]([O-])[O:3][S:1](=O)(=O)CC#N.[Cl-:2]
bonds: broken S1–Cl2; formed S1–O3
reaction energy: -4 kcal/mol
barrier: 14 kcal/mol

reactant: C=[N+]([O-])[O-:3].N#C[CH2:1][S:2](=O)(=O)Cl
product: C=[N+]([O-])[O:3][CH2:1]C#N.O=[S:2]([O-])Cl
bonds: broken C1–S2; formed C1–O3
reaction energy: -18 kcal/mol
barrier: 22 kcal/mol

reactant: C=[N+:3]([O-])[O-:4].N#[C:2][CH2:1]S(=O)(=O)Cl
product: C=[N+:3]=O.N#[C:2][O-:4].O=S([O-])(Cl)=[CH2:1]
bonds: broken C1–C2, N3–O4; formed C2–O4
reaction energy: 26 kcal/mol
barrier: 57 kcal/mol

reactant: CN(C)/[CH:2]=[CH:1]\CN.[O-][N+:4](=[CH2:3])[O-:5]
product: CN(C)[C@@H:2]([C@@H:1](CN)[CH2:3][N:4]=O)[O-:5]
bonds: broken N4–O5; formed C1–C3, C2–O5
reaction energy: -22 kcal/mol
barrier: 29 kcal/mol

reactant: C=[N+]([O-])[O-].C[N:2](/[CH:1]=C\CN)[CH3:3]
product: C=[N+]([O-])[O-].C[N:2]=[CH2:3].NCC=[CH2:1]
bonds: broken C1–N2, C3–H4; formed C1–H4
reaction energy: 6 kcal/mol
barrier: 97 kcal/mol